Easiest computed reactions found for FC1CO1, by partner (gas phase, electronic energies; reactants and products apart; closed-shell steps only)

barrier and reaction energy in kcal/mol
formic acid → O=COCC(O)F   50 ± 1   -32 ± 1
methylborane → CB[C@@H]1O[C@H]1F.[H][H]   22 ± 1   -1 ± 1
dimethylborane → CB(C)OC(C)F   29 ± 1   -85 ± 1
acetic acid → CC(=O)OC(F)CO   46 ± 1   -28 ± 1
1-methoxybutadiene → C/C=C\[C@@H](OC)[C@H]1O[C@H]1F   53 ± 1   -20 ± 1
N,N-dimethylvinylamine → C=C[N+](C)(C)CC([O-])F   38 ± 1   1 ± 1
hydrogen bromide → OCC(F)Br   30 ± 1   -29 ± 1
hydrogen chloride → OCC(F)Cl   35 ± 1   -28 ± 1
ethanol → CCOCC(O)F   40 ± 1   -33 ± 1
phenol → O=C1C=CC=C[C@@H]1C[C@@H](O)F   42 ± 1   -26 ± 1
hydrazine → NNCC(O)F   38 ± 1   -40 ± 1
boron trifluoride → FCC(F)OB(F)F   31 ± 1   -23 ± 1
hydrogen fluoride → OC(F)CF   42 ± 1   -29 ± 1
cyclopentadiene → F[C@@H]1C[C@@H]2C=C[C@@H](C2)O1   50 ± 1   -37 ± 1
phosphine → CC(F)OP   64 ± 2   -48 ± 1
hydrogen cyanide → N#CC(F)CO   60 ± 1   -33 ± 1